Computed reactions, easiest found (electronic energies, gas phase; reactants and products apart; ±0.03 eV)

# Cn1oc(N)nc1=S.S/C=N/C=C\Cl
1. Cn1oc(=N)n(C(S)N/C=C\Cl)c1=S; barrier 0.47 eV, ΔE = -0.68 eV  (addition)
2. Cn1oc(=N)n(C(CCl)/N=C/S)c1=S; barrier 1.07 eV, ΔE = -0.81 eV  (addition)

# CO/C(CF)=C(/Cl)C(C)(O)F
1. CO/C(CF)=C(/Cl)C(C)=O.F; barrier 1.87 eV, ΔE = 0.44 eV  (loss of hydrogen fluoride)
2. CC(=O)F.CO/C(=C/Cl)CF; barrier 3.40 eV, ΔE = 0.09 eV
3. C.CO/C(CF)=C(/Cl)C(=O)F; barrier 3.94 eV, ΔE = 0.33 eV  (loss of methane)